Computed reactant, transition state and product (gas phase, electronic energies; machine-learned potential, ±0.6 kcal/mol)

C=C1N[SiH2][SiH2]C(=O)C1O → C=C1N[SiH2][SiH2][C@]2(O)O[C@@H]12

Start (Å)
C -1.135 1.996 -0.843
C -0.646 0.771 -0.633
N 0.213 0.123 -1.533
Si 1.125 -1.333 -1.331
Si 1.701 -1.187 0.914
C 0.188 -0.174 1.543
O 0.129 0.316 2.655
C -1.024 -0.018 0.612
O -2.080 0.565 1.305
H -0.872 2.553 -1.731
H -1.822 2.428 -0.136
H 0.332 0.640 -2.390
H 2.250 -1.259 -2.281
H 0.361 -2.569 -1.615
H 2.925 -0.409 1.175
H 1.723 -2.453 1.672
H -1.304 -1.034 0.288
H -1.723 0.793 2.176

Saddle point (Å), 55.8 kcal/mol above the start
C -1.646 1.743 -0.874
C -0.850 0.698 -0.652
N 0.236 0.295 -1.449
Si 1.259 -1.088 -1.251
Si 1.485 -1.448 1.084
C 0.255 -0.065 1.391
O 0.532 1.059 1.967
C -0.991 -0.149 0.596
O -1.817 0.225 1.605
H -1.551 2.372 -1.748
H -2.424 1.944 -0.152
H 0.365 0.859 -2.275
H 2.536 -0.769 -1.916
H 0.726 -2.334 -1.843
H 2.796 -1.244 1.724
H 0.858 -2.717 1.489
H -1.119 -1.204 0.261
H -0.308 1.576 1.892

Product (Å), 31.3 kcal/mol from the start
C -1.663 1.776 -0.691
C -1.007 0.616 -0.585
N -0.063 0.102 -1.484
Si 1.346 -0.899 -1.130
Si 1.250 -1.534 1.149
C 0.104 -0.095 1.480
O 0.818 1.083 1.391
C -1.060 -0.305 0.567
O -1.226 0.052 1.939
H -1.501 2.446 -1.524
H -2.403 2.035 0.050
H -0.054 0.588 -2.369
H 2.568 -0.130 -1.448
H 1.325 -2.060 -2.046
H 2.533 -1.568 1.877
H 0.509 -2.796 1.331
H -1.372 -1.320 0.337
H 0.241 1.760 1.002

Changing bonds at start, saddle and product (Å; atoms numbered as listed): O9-H18 0.97, 2.05, 2.44; C6-O9 2.40, 2.10, 1.41; O7-H18 1.97, 0.99, 0.97


C=C/[O+]=C(\O)[BH2-]O → BO.CC=O.[C-]#[O+]

Start (Å)
B -0.326 2.027 -0.480
C -0.142 0.453 -0.223
O -0.471 -0.449 -1.091
O -0.552 2.316 -1.877
O 0.320 0.045 0.945
C 0.354 -1.309 1.276
C 1.263 -2.135 0.777
H -1.257 2.248 0.290
H 0.683 2.519 -0.018
H -0.301 -1.348 -0.759
H -1.482 2.411 -2.068
H -0.398 -1.578 2.002
H 2.012 -1.791 0.078
H 1.276 -3.165 1.096

Saddle point (Å), 22.9 kcal/mol above the start
B -0.403 2.009 -0.496
C -0.132 0.411 -0.358
O -0.141 -0.535 -1.113
O -0.697 2.358 -1.858
O 0.292 0.085 1.073
C 0.370 -1.179 1.363
C 1.022 -2.077 0.540
H -1.240 2.251 0.353
H 0.694 2.390 -0.109
H 0.247 -1.594 -0.434
H -1.631 2.505 -1.982
H -0.273 -1.508 2.177
H 1.908 -1.747 0.008
H 0.962 -3.126 0.784

Product (Å), -31.6 kcal/mol from the start
B -0.517 3.460 -0.768
C -0.306 0.339 -1.333
O -0.059 -0.737 -1.568
O -0.849 3.836 -2.024
O 0.537 -0.679 1.586
C 0.344 -1.869 1.649
C 1.069 -2.887 0.824
H -1.367 3.231 0.038
H 0.642 3.403 -0.515
H 0.351 -3.407 0.188
H -1.796 3.869 -2.160
H -0.417 -2.270 2.343
H 1.829 -2.412 0.211
H 1.519 -3.634 1.477

Bond lengths, start to saddle to product (Å; atoms in order): B1-C2 1.61, 1.63, 3.18; C2-O5 1.32, 1.53, 3.20; O3-H10 0.97, 1.32, 3.22; C7-H10 2.33, 1.34, 1.09


CCC(C)(C=O)CF → C/C=C(\C)CF.C=O (loss of formaldehyde)

Start (Å)
C 1.622 -1.174 0.692
C 1.094 -0.189 -0.342
C -0.355 0.265 -0.097
C -1.342 -0.892 -0.110
C -0.401 0.998 1.231
O -1.107 0.687 2.158
C -0.764 1.242 -1.193
F 0.105 2.324 -1.249
H 1.589 -0.753 1.697
H 1.047 -2.097 0.702
H 2.658 -1.431 0.475
H 1.137 -0.635 -1.339
H 1.734 0.694 -0.370
H -1.174 -1.555 0.733
H -2.368 -0.529 -0.032
H -1.241 -1.462 -1.033
H 0.281 1.864 1.308
H -0.735 0.745 -2.163
H -1.765 1.636 -1.017

Saddle point (Å), 71.3 kcal/mol above the start
C 1.482 -1.373 0.449
C 1.004 -0.190 -0.307
C -0.382 0.169 -0.299
C -1.428 -0.829 0.118
C 0.203 0.991 1.081
O -0.067 0.489 2.201
C -0.843 1.108 -1.380
F 0.151 2.040 -1.671
H 1.126 -1.272 1.485
H 1.039 -2.283 0.042
H 2.564 -1.459 0.433
H 1.660 0.314 -1.006
H 1.374 0.979 0.795
H -1.245 -1.137 1.147
H -2.416 -0.369 0.085
H -1.436 -1.701 -0.535
H 0.023 2.027 0.772
H -1.070 0.577 -2.305
H -1.727 1.659 -1.055

Product (Å), 27.0 kcal/mol from the start
C 1.474 -1.452 0.298
C 0.963 -0.339 -0.570
C -0.338 -0.082 -0.742
C -1.424 -0.884 -0.085
C 0.370 1.408 1.910
O -0.110 0.623 2.689
C -0.825 1.025 -1.620
F 0.211 1.764 -2.160
H 1.172 -1.314 1.339
H 1.081 -2.418 -0.023
H 2.559 -1.507 0.267
H 1.680 0.282 -1.091
H 1.455 1.468 1.741
H -1.211 -1.042 0.972
H -2.388 -0.381 -0.159
H -1.527 -1.863 -0.556
H -0.251 2.112 1.337
H -1.417 0.627 -2.447
H -1.458 1.711 -1.051

Changing bonds at start, saddle and product (Å; atoms numbered as listed): C2-H13 1.09, 1.65, 2.97; C3-C5 1.52, 1.71, 3.12; C5-H13 2.69, 1.21, 1.10